Reactions found by calculation (electronic energies, gas phase; products apart; from a machine-learned potential, ±0.5 kcal/mol)

C[C:1](CCO[NH2:3])=[O:2] → C[C:1]1([OH:2])CCO[NH:3]1 (rearrangement): broken N3-H4; formed C1-N3, O2-H4; ΔE -5.5 kcal/mol, Ea = 33.0 kcal/mol

CC(=[O:1])[CH2:2]CON → C/C([OH:1])=[CH:2]\CON ([1,3] hydrogen shift): broken C2-H3; formed O1-H3; ΔE 11.3 kcal/mol, Ea = 68.0 kcal/mol

NOCCC([CH3:1])=[O:2] → NOCCC(=[CH2:1])[OH:2] ([1,3] hydrogen shift): broken C1-H3; formed O2-H3; ΔE 9.5 kcal/mol, Ea = 69.2 kcal/mol

C[C:1](=O)[CH2:2][CH2:3]ON → C[CH:1]=O.NO[CH:3]=[CH2:2] (loss of acetaldehyde): broken C1-C2, C3-H4; formed C1-H4; ΔE 27.6 kcal/mol, Ea = 75.2 kcal/mol